Easiest reactions found, calculated (electronic energies, gas phase; reactants and products apart; closed-shell steps only; from a machine-learned potential)

{"reactant": "CC(Cl)CF.S=C1CCOC1", "reactions_kj_mol": [{"product": "C[C@@H](CF)S[C@@]1(Cl)CCOC1", "reaction_energy": -68, "barrier": 279, "error": 9}]}

{"reactant": "F[C@@H]1OO[C@@H]1Cl", "reactions_kj_mol": [{"product": "O=CCl.O=CF", "reaction_energy": -316, "barrier": 105, "error": 9, "type": "retro-[2+2] cycloaddition"}, {"product": "FC(Cl)C1OO1", "reaction_energy": -4, "barrier": 282, "error": 2}]}